Easiest reactions found, calculated (electronic energies, gas phase; reactants and products apart; from a machine-learned potential)

C/C(N)=C/C=O.NC(O)F
  C[C@](N)(CC=O)O[C@@H](N)F   ΔE -9 ± 3 kJ/mol; barrier 137 ± 3 kJ/mol  (addition)

---

C#CC/C=N\C(C)=O
  C#C/C=C/N=C(/C)O   ΔE +5 ± 2 kJ/mol; barrier 122 ± 2 kJ/mol  ([1,5] hydrogen shift)
  CC1N=CC=C=CO1   ΔE +99 ± 2 kJ/mol; barrier 271 ± 2 kJ/mol

---

C=CCc1ccccc1.CO
  COC(C)Cc1ccccc1   ΔE -81 ± 2 kJ/mol; barrier 205 ± 2 kJ/mol  (addition)
  COCCCc1ccccc1   ΔE -75 ± 2 kJ/mol; barrier 237 ± 2 kJ/mol  (addition)
  C=CCC1=CC=CCC1OC   ΔE +74 ± 2 kJ/mol; barrier 279 ± 2 kJ/mol  (addition)
  C=CC[C@H]1C=CC=C[C@@H]1OC   ΔE +83 ± 2 kJ/mol; barrier 284 ± 2 kJ/mol  (addition)
  C=CCC1=CC(OC)CC=C1   ΔE +76 ± 2 kJ/mol; barrier 286 ± 2 kJ/mol  (addition)
  C=CCC1=CC(CO)C=CC1   ΔE +36 ± 2 kJ/mol; barrier 316 ± 9 kJ/mol  (addition)

---

CC(=N)SN.CNC(=N)OO
  C/N=C(\NC(C)(N)SN)OO   ΔE -23 ± 3 kJ/mol; barrier 134 ± 3 kJ/mol  (addition)

---

C[C@H]1C[C@H](S)O[C@@H]1S
  C[C@@H](CC=S)[C@H](O)S   ΔE +48 ± 2 kJ/mol; barrier 157 ± 2 kJ/mol
  C[C@H](C=S)C[C@@H](O)S   ΔE +44 ± 2 kJ/mol; barrier 163 ± 2 kJ/mol
  CC(C=S)CC=O.S   ΔE +88 ± 2 kJ/mol; barrier 179 ± 2 kJ/mol  (loss of hydrogen sulfide)
  C[C@H]1C=CO[C@@H]1S.S   ΔE +88 ± 2 kJ/mol; barrier 226 ± 2 kJ/mol  (loss of hydrogen sulfide)
  CC(C=O)CC(S)S   ΔE +11 ± 2 kJ/mol; barrier 293 ± 2 kJ/mol

---

C=CO.O=C(O)c1ccccc1
  O=CC[C@H]1C=CC=C[C@@H]1C(=O)O   ΔE +32 ± 2 kJ/mol; barrier 186 ± 2 kJ/mol  (addition)
  O=CCC1C=CC(C(=O)O)=CC1   ΔE +14 ± 2 kJ/mol; barrier 190 ± 2 kJ/mol  (addition)
  O=CCC1(C(=O)O)C=CC=CC1   ΔE +22 ± 2 kJ/mol; barrier 203 ± 2 kJ/mol  (addition)